Calculated start, saddle point and product (electronic energies, gas phase; machine-learned potential, ±0.8 kcal/mol)

C[C@@]1(O)[C@@H](ON)C12N=NN=N2 → C[C@]1(O)[C-]([N+]#N)[C@@H]1ON.N#N (retro-[3+2] cycloaddition)

18
reactant, positions in Å
C -0.4 0.5 1.9
C -0.9 -0.2 0.6
O -2.1 -0.9 0.7
C -0.7 0.4 -0.7
O -0.0 1.6 -0.8
N 0.8 1.6 -2.0
H -1.2 1.2 2.2
H -0.3 -0.3 2.6
H 0.5 1.0 1.7
H -2.0 -1.6 1.3
H -1.3 0.2 -1.5
H 0.8 2.6 -2.2
H 1.7 1.4 -1.6
N 1.6 -0.7 -0.0
N 2.1 -1.7 -0.4
N 1.1 -2.6 -1.0
N 0.0 -2.1 -0.9
C 0.2 -0.8 -0.3

18
transition state, 9.6 kcal/mol above the reactant
C -0.9 1.1 1.4
C -0.8 -0.2 0.7
O -1.7 -1.2 1.2
C -0.6 -0.3 -0.8
O -0.5 0.9 -1.5
N 0.4 0.7 -2.6
H -0.6 1.0 2.4
H -1.9 1.5 1.4
H -0.2 1.8 0.9
H -1.4 -1.4 2.1
H -1.1 -1.1 -1.3
H 1.2 1.2 -2.3
H -0.1 1.2 -3.3
N 1.9 0.3 0.2
N 2.9 -0.3 0.4
N 2.1 -2.3 0.4
N 1.0 -1.9 0.2
C 0.5 -0.7 0.1

18
product, -25.8 kcal/mol relative to the reactant
C -1.3 0.9 1.5
C -1.0 -0.3 0.8
O -1.7 -1.4 1.1
C -0.6 -0.2 -0.7
O -0.6 1.0 -1.3
N 0.3 1.0 -2.4
H -1.1 0.8 2.6
H -2.4 1.2 1.4
H -0.7 1.8 1.2
H -1.6 -1.6 2.0
H -0.9 -1.1 -1.3
H 1.2 1.3 -2.0
H -0.1 1.7 -3.0
N 3.5 0.4 -1.1
N 4.1 -0.3 -0.5
N 1.7 -2.6 0.5
N 1.0 -1.7 0.4
C 0.5 -0.5 0.3

Bond lengths, start to saddle to product (Å; atoms in order): N14-C18 1.40, 1.72, 3.39; N15-N16 1.46, 2.16, 3.47